Calculated relative energies of isomers, kcal/mol (gas phase, no zero-point energy; best shapes found; ±0.7 kcal/mol)

isomer,energy
CC[C@H]1[C@H](CCl)N=C[C@@H]1OC,0.0
CCC1=C(OC)CNC1CCl,4.8
CC[C@]12[C@@H](CCl)N[C@H]1[C@H]2OC,36.0
CCC1=C(OC)[CH-][NH2+]C1CCl,49.2

isomer,energy
CC#C/C=N/NC,0.0
CC=C=C/N=N/C,1.7
CC#C/[C-]=N/[NH2+]C,46.7

isomer,energy
CC1CCCCP1,0.0
CCC1CCCP1,3.1
C/C=C\CCCP,24.3
CC[C@H]1CC[C@H]1P,28.0

isomer,energy
CC(=O)CCC(O)C(N)=O,0.0
CC(=O)CCC(O)C(=N)O,13.7
C=C1CC[C@H](O)[C@](N)(O)O1,20.8

isomer,energy
CC(=O)CC(N)=O,0.0
C=C(N)OC(C)=O,18.2
CC1(O)CC(=N)O1,26.9

isomer,energy
CCC(C)C1=C(C)SCCC1,0.0
C=CC[C@H](C(C)=S)[C@@H](C)CC,20.5
C=C=C(CCCS)C(C)CC,34.1

isomer,energy
NC(=O)C(CO)CCC[SiH3],0.0
N=C(O)C(CO)CCC[SiH3],12.9
N/C(O)=C(\CO)CCC[SiH3],23.1

isomer,energy
C[SiH2]N1C=C(C)NCC1C,0.0
C[SiH2]N1CC(C)=NCC1C,1.0
CC1CN2[SiH2]N1CC2(C)C,10.7
C/C=C/N=C(/C)CN[SiH2]C,14.7
CCC/N=C(/C)C/N=[SiH]/C,35.9

isomer,energy
CC(=O)N[C@H](C)O[C@@H](C)N,0.0
C[C@H]1N[C@](C)(O)C[C@@H](N)O1,5.5
CC(=O)C[C@@H](N)O[C@@H](C)N,15.1
[CH2-][C@@]1(O)C[C@@H](N)O[C@@H](C)[NH2+]1,73.0

isomer,energy
C1CC2=NCCC2C1,0.0
C/N=C1/CCC=C1C,12.7
C=NC1=C(C)CCC1,15.1
C=C1CCC/C1=N/C,17.1
CC12CCCC1=NC2,30.9
C=CCC(C)=C=NC,41.7